Addition: 10 computed examples (electronic energies, gas phase; relative to separate molecules; closed-shell steps only)

(reaction energy; kJ/mol)
CCC1=C(F)S1.O=C1C=CN1S → CCC1=[S+][C@]1(F)[C@H]1C=C([O-])N1S: -53 ± 9
C=CO[SiH3].CC1C=C(S)C1 → CC1=C[C@](S)([C@@H](C)O[SiH3])C1: -110 ± 3
C#COC(C)=S.Cn1osn(S)cc1N → C#COC(C)(S)Sn1cc(N)n(C)os1: -53 ± 4
NC1=NCC1=S.O=Nc1n[nH]o[nH]o1 → NC1(n2o[nH]nc(N=O)o2)NCC1=S: -42 ± 4
C/N=C(/N)CS.CC(F)SC=O → C[C@H](F)S[C@@H](O)N(C)/C(N)=C/S: -13 ± 4
CC#CC=C=N.O=C1N=NC1O → CC(=C=C=C=N)N1NC(O)C1=O: -91 ± 4
C/N=C\N1CO1.CC1CC1=O → CNC(OC1=C(C)C1)N1CO1: 15 ± 3
C/N=C(/N)CS.CC(F)SC=O → C/N=C(\CS)N[C@H](O)S[C@H](C)F: -32 ± 4
CSc1cscn1.O[C@H]1C[C@H]1S → CS[C@@H]1N=CS[C@H]1O[C@H]1C[C@H]1S: 10 ± 4
BrC1CC=CS1.C/C(Cl)=C\OS → C[C@](Cl)(COS)[C@H]1C=C[C@@H](Br)S1: -118 ± 4